Lowest calculated barriers found (gas phase, electronic energies; reactants and products apart; from a machine-learned potential)

# C=C=C(C=S)N=C
→ C=NC1=CSC1=C: reaction energy -51 ± 2 kJ/mol   Ea = 80 ± 2 kJ/mol
→ C=C=C1C=[S+]C[N-]1: reaction energy 92 ± 9 kJ/mol   Ea = 95 ± 9 kJ/mol
→ C#C/C(=C\S)N=C: reaction energy -16 ± 2 kJ/mol   Ea = 113 ± 2 kJ/mol
→ C=C1CN=C1C=S: reaction energy -47 ± 2 kJ/mol   Ea = 123 ± 2 kJ/mol
→ C#C/C(C=S)=N\C: reaction energy -6 ± 2 kJ/mol   Ea = 170 ± 2 kJ/mol
→ C#N.CC#CC=S: reaction energy 1 ± 2 kJ/mol   Ea = 183 ± 2 kJ/mol


# COC1=CSN1C=O.O=CC1=P23C=CC12S3
→ COC1=C/S[C@]2(C=O)P3C=C[C@]2(O/C=N\1)S3: reaction energy -336 ± 5 kJ/mol   Ea = 113 ± 10 kJ/mol


# C=C(CCC(=O)NO)SO
→ CC(CC/C(O)=N/O)=S=O: reaction energy -4 ± 3 kJ/mol   Ea = 142 ± 3 kJ/mol
→ CC1(SO)CCC(=O)N1O: reaction energy -58 ± 3 kJ/mol   Ea = 221 ± 3 kJ/mol
→ O/N=C1/CCC(SO)CO1: reaction energy 26 ± 3 kJ/mol   Ea = 262 ± 3 kJ/mol
→ ONC1(O)CC=C(SO)C1: reaction energy 43 ± 3 kJ/mol   Ea = 291 ± 3 kJ/mol
→ C=C(CC)SO.O=C=NO: reaction energy 145 ± 3 kJ/mol   Ea = 373 ± 3 kJ/mol